Calculated start, saddle point and product (gas phase, electronic energies; from a machine-learned potential, ±0.6 kcal/mol)

C=C[C@H](N)[C@](C)(N)C=N → C=[C-][C@H]([NH3+])[C@](C)(N)C=N ([1,3] hydrogen shift)

Reactant (Å):
C 0.55 -1.87 2.05
C -0.19 -1.42 1.04
C -0.40 0.03 0.73
N -1.83 0.29 0.68
C 0.24 0.46 -0.62
C 1.75 0.18 -0.60
N -0.06 1.88 -0.78
C -0.37 -0.31 -1.77
N -1.18 0.13 -2.64
H 1.07 -1.19 2.70
H 0.65 -2.93 2.25
H -0.73 -2.12 0.40
H 0.13 0.61 1.50
H -1.99 1.24 0.37
H -2.24 0.17 1.59
H 2.20 0.55 -1.51
H 1.96 -0.88 -0.51
H 2.21 0.69 0.25
H 0.38 2.23 -1.63
H 0.34 2.40 -0.01
H -0.04 -1.35 -1.85
H -1.41 1.10 -2.43

Transition state (Å), 67.4 kcal/mol above it:
C 0.63 -2.21 1.60
C -0.32 -1.56 0.92
C -0.31 -0.05 0.80
N -1.80 0.14 0.72
C 0.31 0.50 -0.50
C 1.83 0.35 -0.42
N -0.13 1.89 -0.65
C -0.20 -0.31 -1.68
N -1.00 0.09 -2.59
H 1.48 -1.71 2.08
H 0.60 -3.28 1.71
H -1.84 -1.02 0.53
H 0.09 0.53 1.65
H -2.10 0.82 0.03
H -2.21 0.35 1.63
H 2.29 0.73 -1.33
H 2.10 -0.70 -0.29
H 2.22 0.91 0.43
H 0.29 2.29 -1.48
H 0.19 2.43 0.14
H 0.19 -1.33 -1.73
H -1.28 1.05 -2.39

Product (Å), at 63.9 kcal/mol:
C 0.62 -1.98 1.95
C -0.17 -1.60 0.94
C -0.26 -0.12 0.75
N -1.75 0.15 0.66
C 0.34 0.41 -0.57
C 1.85 0.21 -0.55
N -0.08 1.82 -0.69
C -0.25 -0.38 -1.73
N -1.13 0.03 -2.56
H 1.18 -1.28 2.58
H 0.76 -3.03 2.20
H -2.10 -0.69 0.17
H 0.11 0.52 1.57
H -1.94 1.03 0.17
H -2.16 0.15 1.59
H 2.29 0.60 -1.46
H 2.08 -0.85 -0.45
H 2.28 0.73 0.31
H 0.25 2.20 -1.57
H 0.38 2.35 0.03
H 0.12 -1.39 -1.83
H -1.40 0.99 -2.33

Bond lengths, start to saddle to product (Å; atoms in order): C2-H12 1.08, 1.66, 2.27; N4-H12 2.66, 1.17, 1.03


C=C(C)C#CCBr → C=C=C(Br)C(=C)C ([1,3] shift of a group)

Reactant (Å):
C 0.23 0.54 2.14
C -0.06 0.78 0.86
C -0.50 2.13 0.36
C 0.04 -0.26 -0.12
C 0.11 -1.10 -0.98
C 0.20 -2.13 -1.99
Br 0.77 -3.84 -1.24
H 0.16 1.32 2.88
H 0.55 -0.44 2.47
H -0.55 2.84 1.18
H -1.49 2.06 -0.10
H 0.19 2.50 -0.39
H -0.75 -2.32 -2.47
H 0.94 -1.88 -2.75

Transition state (Å), 51.2 kcal/mol above it:
C 0.30 0.20 2.01
C -0.03 0.62 0.78
C -0.46 2.04 0.48
C -0.00 -0.24 -0.36
C -0.08 -0.72 -1.50
C 0.04 -1.74 -2.38
Br 0.78 -2.90 0.15
H 0.26 0.88 2.84
H 0.60 -0.83 2.17
H -0.45 2.63 1.39
H -1.46 2.05 0.05
H 0.22 2.50 -0.25
H -0.81 -2.36 -2.62
H 0.96 -1.90 -2.92

Product (Å), at -0.3 kcal/mol:
C 0.36 0.09 2.22
C 0.11 0.18 0.91
C -0.34 1.46 0.27
C 0.24 -0.96 -0.00
C 0.01 -0.91 -1.29
C -0.22 -0.85 -2.57
Br 0.80 -2.65 0.69
H 0.24 0.96 2.85
H 0.68 -0.83 2.68
H -0.42 2.25 1.02
H -1.31 1.34 -0.20
H 0.36 1.78 -0.50
H -1.21 -1.06 -2.97
H 0.56 -0.60 -3.27

Changing bonds at start, saddle and product (Å; atoms numbered as listed): C6-Br7 1.96, 2.88, 3.87; C4-Br7 3.83, 2.82, 1.91